Loss of acetaldehyde: 6 computed examples (electronic energies, gas phase; products apart; closed-shell steps only; ±2 kJ/mol)

(reaction energy, barrier; kJ/mol)
CC(O)C=C=NO | C#CNO.CC=O | 139 | 205
C=CC(=O)N(C)OCC | C=C/C(O)=N\C.CC=O | -71 | 213
CCOC1(Cl)C=C1CC | CC=O.CCC1C=C1Cl | 74 | 226
CN[C@](N)(C[C@@H](C)O)OC | CC=O.CNC(C)(N)OC | 58 | 412
C[C@@H](O)[C@H](C)OC(=O)O | CC=O.CCOC(=O)O | 69 | 416
C[C@@H](O)[C@H](C)OC(=O)O | CC(O)C(=O)O.CC=O | 83 | 464